Calculated reactions (electronic energies, gas phase; ±0.7 kcal/mol)

From CC[C@H](N)[C@@](O)(F)CO

| product | barrier (kcal/mol) |
|---|---|
| CCC(N)C(=O)CO.F | 46 |

From CC=C=NC(C)(Cl)N=O

| product | barrier (kcal/mol) |
|---|---|
| C/C(Cl)=N\OC(C)C#N | 20 |
| C=C(Cl)N=C=CC.N=O | 50 |

From BN1CS[Si](F)(Cl)C12CC2

| product | barrier (kcal/mol) |
|---|---|
| [BH3-][N+]1=CS[Si](F)(Cl)C12CC2 | 53 |
| F[SiH]1SCN(BCl)C12CC2 | 67 |
| BN(C=S)C1([SiH](F)Cl)CC1 | 81 |